Computed reactions, easiest found (electronic energies, gas phase; products apart; machine-learned potential, ±2 kJ/mol)

{"reactant": "CCOCCC(=N)Cl", "reactions_kj_mol": [{"product": "CCOCCC#N.Cl", "reaction_energy": 17, "barrier": 168, "type": "loss of hydrogen chloride"}, {"product": "CCOCC=C=N.Cl", "reaction_energy": 128, "barrier": 197, "type": "loss of hydrogen chloride"}, {"product": "CC(Cl)OCCC=N", "reaction_energy": 6, "barrier": 263}, {"product": "CCOCC.N#CCl", "reaction_energy": 95, "barrier": 450}]}